Calculated relative energies of isomers, eV (gas phase, electronic energies; best shapes found; machine-learned potential, ±0.02 eV)

isomer,energy
C=NC(=C)C(Cl)=C=O,0.00
O=C/C(Cl)=C1\C=NC1,0.05
O=C1CN2CC2=C1Cl,0.75
CC1(C(Cl)=C=O)C=N1,0.82
O=C=C(Cl)C12CN1C2,1.21

isomer,energy
CC1CC(N)=CC=N1,0.00
CC1CC(=N)CC=N1,0.15
CC1C=C(N)C=CN1,0.22
CC1=NC=CC(N)C1,0.25
CC1(N)C=CN=CC1,0.37
C/C=N/C=C\C(C)=N,0.77
C=C(N)/C=C\N=C\C,0.80
CC1=[NH+][CH-]C=C(N)C1,1.23
CC(C)/N=C\C=C=N,1.27

isomer,energy
CCCC1(N)CCOC1,0.00
C=CC(N)(CO)CCC,0.33
CCC[C@@]1(N)CO[C@H]1C,0.62
C=[C-]C([NH3+])(CO)CCC,3.18

isomer,energy
CC(Cl)NB1C=CCC1,0.00
C#CB(CC)NC(C)Cl,1.00
C=C1B(CC)N1C(C)Cl,2.23
C/C=[NH+]/[B-](=C=CCl)CC,2.58

isomer,energy
C#C/C=C1/SC1O,0.00
C=C=C=C1SC1O,0.34
C#CC#CC(O)S,0.47

isomer,energy
CCC(=O)OC(C)CN,0.00
CC(=O)COC(C)CN,0.99
C=C[C@H](O)O[C@@H](C)CN,1.32
C[C@@H]1O[C@@H]1O[C@@H](C)CN,1.75
C[C-](C[NH3+])O[C@H]1O[C@H]1C,4.47